Computed reactions and their energies (electronic energies, gas phase; relative to separate molecules; products apart, ions in contact; closed-shell steps only)

Reactions of CN[C@@H](C)[C@H](N)SC
- CNC(C)C=N.CS: ΔE = 19.5 ± 0.6 kcal/mol  (loss of methanethiol)
- C=CC(N)SC.CN: ΔE = 21.0 ± 0.6 kcal/mol  (loss of methylamine)
- CN[C-](C)C([NH3+])SC: ΔE = 75.3 ± 0.6 kcal/mol  ([1,3] hydrogen shift)
- C.CN[C@H]1CS[C@H]1N: ΔE = 14.9 ± 0.6 kcal/mol  (loss of methane)
- CCNC.CSC=N: ΔE = 17.4 ± 0.6 kcal/mol


Reactions of C/N=C1/OC1=O.CN(O)SCO
- C/[NH+]=C(/ON(C)SCO)C(=O)[O-]: ΔE = -50.6 ± 0.8 kcal/mol


Reactions of CN1[C@]2(C)C[C@]12O
- C=C(C)/C(O)=N/C: ΔE = -56.1 ± 0.5 kcal/mol
- C/N=C(\C)C[C]O: ΔE = -4.1 ± 0.5 kcal/mol
- CNC1(C)CC1=O: ΔE = -25.0 ± 0.5 kcal/mol
- CN1C(=O)C1(C)C: ΔE = -39.4 ± 0.5 kcal/mol
- C=N[C@@]1(O)C[C@H]1C: ΔE = -36.3 ± 0.5 kcal/mol


Reactions of C/N=C/C(C)(N)OPC
- C/N=C/C(C)=N.CPO: ΔE = 11.3 ± 0.6 kcal/mol


Reactions of C1=CCOCC=1.N=C=C1NS1
- N=C(C1=CCOCC1)C1=NS1: ΔE = -95.5 ± 0.8 kcal/mol  (addition)


Reactions of CC(N)(F)NN.CP(O)C#CN
- CP(O)[C@@H]([C]N)C[C@@](N)(F)NN: ΔE = -1.0 ± 0.8 kcal/mol  (addition)


Reactions of C#CC(=S)CCC(Br)NC
- C#CC1([S-])CCC(Br)[NH+]1C: ΔE = 14.0 ± 0.7 kcal/mol  (ring closure (ring of 5))
- C#CC(=S)CC/C=[NH+]\C.[Br-]: ΔE = 10.8 ± 0.7 kcal/mol  (dissociation)
- C#CC(=S)CC/C=[NH+]/C.[Br-]: ΔE = 8.6 ± 0.7 kcal/mol  (dissociation)
- C=C=C(S)CC/C(Br)=N/C: ΔE = -5.2 ± 0.7 kcal/mol
- C#CC(=C)S.C=C(Br)NC: ΔE = 29.8 ± 0.7 kcal/mol
- C=C=C=S.C=CC(Br)NC: ΔE = 27.9 ± 0.7 kcal/mol


Reactions of N=C1NC=C1F.O=CC(=O)O
- O=C(O)[C@@H]1NC2=C(F)[C@H](N2)O1: ΔE = 31.0 ± 0.8 kcal/mol  ([4+2] cycloaddition)
- N=C1NCC1(F)OC(=O)C=O: ΔE = -28.2 ± 0.8 kcal/mol  (addition)


Reactions of N[C@@H]1[C@H](CO)[C@H](S)N1N
- NC1C(CO)C([S-])[NH+]1N: ΔE = 6.7 ± 0.7 kcal/mol  ([1,3] hydrogen shift)
- N[N-][C@H](N)[C@@H](C=[SH+])CO: ΔE = 45.1 ± 2.1 kcal/mol  (ring opening)


Reactions of N[C@@H]1[C@H](F)S[C@H]1Cl
- NC1[CH-][S+](Cl)C1F: ΔE = 34.1 ± 0.5 kcal/mol  ([1,2] shift of a group)
- N[C@@H](Cl)[C@@H]1S[C@H]1F: ΔE = -0.1 ± 0.5 kcal/mol
- N[C@@H](C=S)[C@@H](F)Cl: ΔE = 4.1 ± 0.5 kcal/mol
- N/C=C\F.S=CCl: ΔE = 26.9 ± 0.5 kcal/mol  (retro-[2+2] cycloaddition)


Reactions of CSC(=O)CC(C)=O.[CH2-][S+](C)C
- CSC([O-])(CC(C)=O)C[S+](C)C: ΔE = -13.4 ± 0.9 kcal/mol  (addition)
- C=[S+]C.CSC(C)([O-])CC(C)=O: ΔE = 32.8 ± 2.2 kcal/mol  (substitution at carbon)


Reactions of B/C(=C(/C)C=C)C(N)O
- B=C(/C(C)=C\C)C(N)O: ΔE = 12.4 ± 0.6 kcal/mol  ([1,5] hydrogen shift)
- B/C(C=O)=C(/C)C=C.N: ΔE = 6.6 ± 0.6 kcal/mol  (loss of ammonia)
- B/C(=C/N)C(=C)C=C.O: ΔE = 1.2 ± 0.6 kcal/mol  (loss of water)
- B/C(C=N)=C(/C)C=C.O: ΔE = 10.0 ± 0.6 kcal/mol  (loss of water)
- B/C=C(/C)C=C.NC=O: ΔE = -3.4 ± 0.6 kcal/mol